Calculated barriers (gas phase, no zero-point energy; closed-shell steps only)

C[C@:4](N(N)CN)([C@H:2]([CH3:1])[Cl:3])[Br:5] → C/[C:4](=[N+](/N)CN)[CH:2]=[CH2:1].[Br-:5].[ClH:3] (fragmentation): broken C1–H6, C2–Cl3, C4–Br5; formed Cl3–H6; barrier 63.4 ± 0.7 kcal/mol

---

C[C@]1(F)CNC[C@@H]1C([NH2:1])=[O:2] → C[C@]1(F)CNC[C@@H]1C(=[NH:1])[OH:2] ([1,3] hydrogen shift): broken N1–H3; formed O2–H3; barrier 47.0 ± 0.7 kcal/mol

C[C@]1(F)C[NH:1][CH2:2][C@@H:3]1C(N)=[O:4] → CC(F)(C[N:1]=[CH2:2])/[CH:3]=C(/N)[OH:4] (rearrangement): broken N1–H5, C2–C3; formed O4–H5; barrier 51.5 ± 0.7 kcal/mol

C[C@]1(F)C[NH:1]C[C@@H:2]1C(N)=O → CC1(F)C[NH2+:1]C/[C:2]1=C(/N)[O-] (hydrogen shift): broken C2–H3; formed N1–H3; barrier 62.2 ± 0.7 kcal/mol

C[C@]1(F)CNC[C@@H:1]1[C:2](=O)[NH2:3] → CC1(F)CNC[C:1]1=[C:2]=O.[NH3:3] (loss of ammonia): broken C1–H4, C2–N3; formed N3–H4; barrier 78.7 ± 0.7 kcal/mol

C[C@]1(F)CNC[C@@H:1]1[C:2](=O)[NH2:3] → CC1(F)CNC[CH2:1]1.O=[C:2]=[NH:3] (loss of isocyanic acid): broken C1–C2, N3–H4; formed C1–H4; barrier 90.9 ± 0.7 kcal/mol

C[C@@:1]1(F)[C@@H](C(N)=O)C[NH:3][CH2:2]1 → C[C@@H:1](F)[C@H](C[N:3]=[CH2:2])C(N)=O (rearrangement): broken C1–C2, N3–H4; formed C1–H4; barrier 111.2 ± 0.7 kcal/mol

---

CP(C)([CH2:1]c1ccncc1)=[O:2] → CP(C)(=[CH:1]c1ccncc1)[OH:2] ([1,3] hydrogen shift): broken C1–H3; formed O2–H3; barrier 54.1 ± 0.8 kcal/mol

CP(C)(=O)[CH2:1][c:2]1ccnc[cH:3]1 → CP(C)(=O)[C@@H:1]1[C@H:2]2C=CN=C[C@@H:3]12 (rearrangement): broken C1–H4; formed C1–C3, C2–H4; barrier 88.1 ± 2.2 kcal/mol

CP(=O)(Cc1c[cH:2]nc[cH:3]1)[CH3:1] → CP1(=O)CC2=C[CH2:2]N=C[CH:3]2[CH2:1]1 (rearrangement): broken C1–H4; formed C1–C3, C2–H4; barrier 92.0 ± 0.8 kcal/mol

C[P:2](C)([CH2:1]c1ccnc[cH:4]1)=[O:3] → C[PH:2]1(C)[CH:1]=C2C=CN=C[CH:4]2[O:3]1 (rearrangement): broken C1–H5; formed P2–H5, O3–C4; barrier 116.9 ± 0.8 kcal/mol